Easiest reactions found, calculated (gas phase, no zero-point energy)

reaction, barrier, reaction energy (kJ/mol)
CC(C)C/C=C\CC=[N+]=[N-]>>CC(C)C[C@@H]1[C@@H]2CC=NN12,103 ± 3,-13 ± 3
CC(C)C/C=C\CC=[N+]=[N-]>>CC(C)C[C@@H]1N=N[C@@H]2C[C@H]12,112 ± 3,-34 ± 3
S=C(S)C1=NO[C]1>>S=C1SC2ON=C12,64 ± 9,-169 ± 9